Isomers by computed energy, eV (electronic energies, gas phase; best shapes found; from a machine-learned potential)

C=C(CC)C(O)OC < CC[C@]1(C)O[C@@H]1OC ≈ CC[C@]1(C)O[C@H]1OC
0.00, 0.35 ± 0.01, 0.35 ± 0.01

N=C1C[C@H]2CC[C@]1(CN)C2 < CC1(C#N)CCCCNC1 < C=CCCC(C)(C#N)CN
0.00, 0.10 ± 0.03, 0.59 ± 0.03

CC/C=C\C(=O)/C=C/F < C/C=C/CC(F)C=C=O < C/C=C/[C@H]1C(=O)C[C@H]1F < CC/C=C\C(F)C=C=O < C=C[C@H]1[C@@H]2[C@H](F)C[C@@]21O
0.00, 0.06 ± 0.03, 0.08 ± 0.03, 0.21 ± 0.03, 1.05 ± 0.03

N[C]O[SiH2]N < NC(=[NH2+])O[SiH2-] < NC1(N)O[SiH2]1
0.00, 1.12 ± 0.02, 1.20 ± 0.02